[1,3] hydrogen shift, calculated (electronic energies, gas phase; closed-shell steps only; from a machine-learned potential, ±0.6 kcal/mol)

(reaction energy; kcal/mol)
CC(S)N(N)CSC=O>>CC([S-])[NH+](N)CSC=O  +18
C/C(CCN)=C(/O)Cl>>CC(CCN)C(=O)Cl  -19
CN(C(=N)CCN)C(F)[SiH3]>>CN(/C(N)=C/CN)C(F)[SiH3]  +7
NC(=O)C1=COC1N>>N=C(O)C1=COC1N  +11
CCC(=O)SCCl>>C/C=C(/O)SCCl  +19
COCC(=O)C=S>>COCC(O)=C=S  +14
CCO/C(O)=C(/C)NNC>>[CH2-]/C([NH2+]NC)=C(\O)OCC  +63
CCCCC(N)=C=CS>>CCCC/C(N)=C\C=S  -24
CC1=C(S)SC(=O)C1>>Cc1cc(O)sc1S  +5
COCC(=O)C=S>>CO/C=C(\O)C=S  -6
C/[O+]=C/C=C\O>>C/[O+]=C/CC=O  +16
C[C@@H]1C[C@]1(N)S>>C[C@@H]1C[C@]1([NH3+])[S-]  +25
CC(Br)C/C(O)=C\F>>CC(Br)CC(=O)CF  -12
C#CCCC(=O)/C=C(/[O-])COC>>C#CC/C=C(\[O-])CC(=O)COC  +17
CC/C(N)=C(/N)O>>CC/C(N)=C(/[NH3+])[O-]  +18